Computed reactions and their energies (electronic energies, gas phase; relative to separate molecules; products apart, ions in contact; closed-shell steps only; ±0.6 kcal/mol)

**CC1(Br)C=C1F.O=C1CSC1O**

| product | reaction energy (kcal/mol) | kind |
|---|---|---|
| C[C@@]1(Br)C[C@]1(F)OC1=CS[C@@H]1O | -26.5 | addition |

**C=CC(C)(F)CCCO**

| product | reaction energy (kcal/mol) | kind |
|---|---|---|
| CC1(F)CCCOCC1 | -11.2 |  |
| C=CC(=C)CCCO.F | 14.1 | loss of hydrogen fluoride |
| C/C=C(/C)F.C=CCO | 23.8 |  |
| C=C=C(C)CCCO.F | 26.3 | loss of hydrogen fluoride |
| C=CCC(C)(F)C=C.O | 12.6 | loss of water |
| C=CC(C)(F)CC.C=O | 18.2 | loss of formaldehyde |

**Cc1ccns1.S=C1NN1S**

| product | reaction energy (kcal/mol) | kind |
|---|---|---|
| C[C@@H]1SN=C[C@H]1SC1=NN1S | 5.9 | addition |
| CC1(N2C(=S)N2S)CC=NS1 | -1.1 | addition |

**COC[S+](C)CBr**

| product | reaction energy (kcal/mol) | kind |
|---|---|---|
| C=O.C[S+](C)CBr | -4.0 | loss of formaldehyde |
| CBr.CO/C=[S+]\C | 6.4 | loss of bromomethane |
| BrC[S+]1CC1.CO | 8.8 | loss of methanol |
| CC[S+](CO)CBr | -11.1 |  |